Computed reactions and their energies (gas phase, no zero-point energy; products apart; closed-shell steps only; ±0.02 eV)

Reactions of C=NCSC(=S)OC
  COC1SC=NCS1   reaction energy -0.15 eV
  C=[N+](C)CSC([O-])=S   reaction energy 0.32 eV  ([1,5] shift of a group)
  CN1CSC(=O)SC1   reaction energy -1.00 eV
  C=NC=S.COC=S   reaction energy 1.01 eV
  C=NCSC=S.C=O   reaction energy 1.18 eV  (loss of formaldehyde)

* * *

Reactions of C#CCC(C)(Cl)CC
  C#C/C=C(/C)CC.Cl   reaction energy 0.72 eV  (loss of hydrogen chloride)
  C#CC/C(C)=C/C.Cl   reaction energy 0.89 eV  (loss of hydrogen chloride)
  C#CCC(=C)CC.Cl   reaction energy 0.94 eV  (loss of hydrogen chloride)
  C#CC/C(C)=C\C.Cl   reaction energy 0.91 eV  (loss of hydrogen chloride)
  C/C=C(\C)Cl.C=C=C   reaction energy 1.10 eV
  C=C(Cl)CC.C=C=C   reaction energy 1.15 eV
  CCC1(C)C/C1=C/Cl   reaction energy 0.28 eV